Lowest calculated barriers found (gas phase, no zero-point energy; relative to separate molecules; products apart, ions in contact; closed-shell steps only; machine-learned potential)

{"reactant": "C[S+]1COC(c2ccco2)O1", "reactions_kj_mol": [{"product": "C=O.CSO/C=C1/C=CC=[O+]1", "reaction_energy": 67, "barrier": 115, "error": 3, "type": "retro-[3+2] cycloaddition"}]}
{"reactant": "C/C(=C/Br)CN", "reactions_kj_mol": [{"product": "C#CC.C=[NH2+].[Br-]", "reaction_energy": 177, "barrier": 257, "error": 2}, {"product": "CC1(CBr)CN1", "reaction_energy": 30, "barrier": 307, "error": 2}, {"product": "C/C(=C\\N)CBr", "reaction_energy": -31, "barrier": 321, "error": 2, "type": "[1,3] hydrogen shift"}, {"product": "C/C=C(/Br)CN", "reaction_energy": -2, "barrier": 366, "error": 2}, {"product": "C/C=C/Br.C=N", "reaction_energy": 100, "barrier": 440, "error": 2}]}
{"reactant": "NC(=S)[SiH2]OC1=NCNC1", "reactions_kj_mol": [{"product": "N=C(S)[SiH2]OC1=NCNC1", "reaction_energy": 64, "barrier": 182, "error": 3, "type": "[1,3] hydrogen shift"}, {"product": "N/C(S)=[SiH]\\OC1=NCNC1", "reaction_energy": 165, "barrier": 222, "error": 3, "type": "[1,3] hydrogen shift"}, {"product": "C=NCC(=N)O[SiH2]C(N)=S", "reaction_energy": 36, "barrier": 269, "error": 3}, {"product": "C=NC(C=N)O[SiH2]C(N)=S", "reaction_energy": 99, "barrier": 299, "error": 3}, {"product": "C1=NCNC1.[NH2+]=C1S[SiH]1[O-]", "reaction_energy": 151, "barrier": 331, "error": 3}, {"product": "C=NC/N=C/O[SiH2]C(N)=S", "reaction_energy": 80, "barrier": 357, "error": 3}]}
{"reactant": "C1=CCNOC=1.C[C@H]1P[C@]1(O)P", "reactions_kj_mol": [{"product": "CC1P[PH2](C2C=CONC2)C1=O", "reaction_energy": -190, "barrier": 41, "error": 4}]}
{"reactant": "CC(=N)/C=N/O.O=C1N/C1=C\\O", "reactions_kj_mol": [{"product": "CC(=N)[C@H](NO)[C@H](O)C1=NC1=O", "reaction_energy": -79, "barrier": 82, "error": 4, "type": "addition"}]}
{"reactant": "COC[C@H]1C(=O)NC(=O)[C@@H]1C(F)F", "reactions_kj_mol": [{"product": "COC[C@H]1C(O)=NC(=O)[C@@H]1C(F)F", "reaction_energy": 81, "barrier": 243, "error": 4, "type": "[1,3] hydrogen shift"}, {"product": "COC[C@H]1C(=O)N=C(O)[C@@H]1C(F)F", "reaction_energy": 81, "barrier": 255, "error": 4, "type": "[1,3] hydrogen shift"}, {"product": "CO/C=C/C(C(=O)NC=O)C(F)F", "reaction_energy": 118, "barrier": 362, "error": 4}, {"product": "COCCC(C(=O)N=C=O)C(F)F", "reaction_energy": 92, "barrier": 490, "error": 4}]}
{"reactant": "C=C/C(O)=C(F)\\C(Br)=C(\\C)S", "reactions_kj_mol": [{"product": "CC1(S)CC=C(O)C(F)=C1Br", "reaction_energy": -60, "barrier": 152, "error": 3, "type": "ring closure (ring of 6)"}, {"product": "C=C=C(O)/C(F)=C(/Br)C(C)S", "reaction_energy": 97, "barrier": 201, "error": 3, "type": "[1,5] hydrogen shift"}, {"product": "C/C=C([O-])/C(F)=C(/Br)C(C)=[SH+]", "reaction_energy": 150, "barrier": 236, "error": 3, "type": "[1,4] hydrogen shift"}]}
{"reactant": "CC(C)(C)[C@H]1C(=O)NC(=O)[C@H]1[C@H]1CO1", "reactions_kj_mol": [{"product": "CC(=O)[C@@H]1C(=O)NC(=O)[C@@H]1C(C)(C)C", "reaction_energy": -116, "barrier": 258, "error": 9}]}
{"reactant": "C=NC(C)(O)N1OO1.OC1=C(Cl)SC1", "reactions_kj_mol": [{"product": "C=N[C@](C)(O[C@]1(O)CS[C@H]1Cl)N1OO1", "reaction_energy": -78, "barrier": 201, "error": 4, "type": "addition"}]}
{"reactant": "O=C1NC(=O)[C@H](C2CC2)[C@H]1[SiH3]", "reactions_kj_mol": [{"product": "O=C1N=C(O)[C@H]([SiH3])[C@H]1C1CC1", "reaction_energy": 69, "barrier": 225, "error": 3, "type": "[1,3] hydrogen shift"}, {"product": "O=C1N=C(O)[C@H](C2CC2)[C@H]1[SiH3]", "reaction_energy": 67, "barrier": 227, "error": 3, "type": "[1,3] hydrogen shift"}, {"product": "CC/C=C1\\C(=O)NC(=O)C1[SiH3]", "reaction_energy": -43, "barrier": 321, "error": 9}, {"product": "NC(=O)C(C([SiH3])=C=O)C1CC1", "reaction_energy": 107, "barrier": 335, "error": 3}, {"product": "O=C=NC(=O)C(C[SiH3])C1CC1", "reaction_energy": 84, "barrier": 449, "error": 3}]}
{"reactant": "C[C@H](N)[C@H](C)N", "reactions_kj_mol": [{"product": "C[C-](N)C(C)[NH3+]", "reaction_energy": 280, "barrier": 299, "error": 2, "type": "[1,3] hydrogen shift"}, {"product": "C=CC(C)N.N", "reaction_energy": 75, "barrier": 324, "error": 2, "type": "loss of ammonia"}, {"product": "C.CC(N)C=N", "reaction_energy": 69, "barrier": 362, "error": 9, "type": "loss of methane"}, {"product": "CC(=N)C(C)N.[H][H]", "reaction_energy": 119, "barrier": 422, "error": 2, "type": "loss of hydrogen"}]}
{"reactant": "O=C1NC(=O)[C@H](c2ccc(C(F)(F)F)cc2)[C@@H]1Br", "reactions_kj_mol": [{"product": "O=C1N=C(O)[C@@H](Br)[C@H]1c1ccc(C(F)(F)F)cc1", "reaction_energy": 65, "barrier": 231, "error": 5, "type": "[1,3] hydrogen shift"}, {"product": "NC(=O)C(C(Br)=C=O)c1ccc(C(F)(F)F)cc1", "reaction_energy": 131, "barrier": 358, "error": 5}]}